Loss of ethylene: 12 computed examples (electronic energies, gas phase; products apart, ions in contact; closed-shell steps only; from a machine-learned potential)

reaction energy, barrier in kcal/mol
- C=C(CC)C(=S)OCC → C=C.C=C(CC)C(=O)S: 16.6 ± 0.6, 49.0 ± 0.6
- CCCC=[NH2+] → C=C.C=C[NH3+]: 31.6 ± 0.3, 53.1 ± 0.3
- [NH2+]=CCCF → C=C.[NH2+]=CF: 33.8 ± 0.3, 58.4 ± 0.3
- CC[C@@]1(C(C)=S)C(=S)[C@H]1PO → C/C(S)=C1\C(=S)C1PO.C=C: 33.9 ± 0.8, 58.5 ± 0.8
- C=CN=C=C(C)O → C=C.CC(=O)C#N: -15.0 ± 0.5, 59.7 ± 0.5
- CCC1(C)C=COC1 → C=C.CC1=CCOC1: 28.7 ± 0.3, 65.4 ± 0.3
- CCC/C(O)=C(\C)SNS → C=C.C=C(O)C(C)SNS: 30.8 ± 0.7, 67.3 ± 0.7
- C=CO/C(C)=C\O → C=C.CC(=O)C=O: 1.8 ± 0.3, 67.6 ± 2.0
- C/C=C(\Br)C(=O)CC → C=C.CCC(Br)=C=O: 39.4 ± 0.6, 69.8 ± 0.6
- CCO[C@@H](C)[C@@H](CN)OCC → C=C.CCO[C@H](CN)[C@H](C)O: 14.7 ± 0.8, 71.4 ± 0.8
- C=CC(=C=C=O)CC → C=C.C=CC=C=C=O: 29.7 ± 0.3, 76.5 ± 2.0
- C=C(N)CC(=O)NCC → C=C.C=C(N)CC(N)=O: 22.6 ± 0.6, 91.9 ± 0.6